Calculated reaction path (gas phase, electronic energies; ±1.8 kJ/mol)

OC1=NC(O)C1 → C=C(O)/N=C/O (ring opening)

Reactant (Å):
O -1.1 -0.1 -2.0
C -0.6 0.1 -0.8
N -1.1 0.4 0.3
C 0.2 0.5 0.9
O 0.4 -0.4 2.0
C 0.9 0.0 -0.4
H -2.1 0.1 -1.9
H 0.5 1.5 1.2
H -0.2 -1.2 1.8
H 1.5 0.7 -0.9
H 1.3 -1.0 -0.4

Transition state (Å), 105 kJ/mol above it:
O -0.0 0.9 -2.1
C -0.0 0.3 -0.9
N -1.0 0.4 -0.1
C -0.3 0.2 1.1
O -0.7 -0.6 2.1
C 1.1 -0.4 -0.4
H -0.8 1.5 -2.2
H 0.4 1.0 1.4
H -1.5 -1.1 1.7
H 2.1 -0.3 -0.8
H 0.8 -1.4 -0.1

Product (Å), at -28 kJ/mol:
O -0.0 0.9 -2.0
C 0.3 0.1 -0.9
N -0.8 -0.0 -0.0
C -0.6 0.1 1.2
O -1.5 -0.1 2.2
C 1.5 -0.4 -0.8
H -1.0 1.1 -1.9
H 0.4 0.4 1.6
H -2.3 -0.4 1.7
H 2.2 -0.3 -1.5
H 1.7 -1.1 0.1

Changing bonds at start, saddle and product (Å; atoms numbered as listed): C4–C6 1.56, 2.10, 2.91